Easiest reactions found, calculated (electronic energies, gas phase; products in contact; from a machine-learned potential, ±3 kJ/mol)

reactant: NCC1COC/C(=C(\O)Cl)O1
product: OC1=C2COCC(C[NH2+]1)O2.[Cl-]
barrier: 218 kJ/mol
reaction energy: 26 kJ/mol